Lowest calculated barriers found (electronic energies, gas phase; relative to separate molecules; products apart, ions in contact; from a machine-learned potential)

C=C/C=C(\C(=C)C)C(C)(Cl)Cl

| product | barrier (kcal/mol) | reaction energy (kcal/mol) | kind |
|---|---|---|---|
| CC1=C(C(C)(Cl)Cl)C=CCC1 | 32 ± 1 | -17 ± 1 | ring closure (ring of 6) |

---

O=C[SiH]1CO1.PNCC=S

| product | barrier (kcal/mol) | reaction energy (kcal/mol) | kind |
|---|---|---|---|
| O=C[Si]1=[O+]C1.PNCC[S-] | 43 ± 2 | 39 ± 2 | hydrogen transfer between molecules |

---

NC(=O)CC#CBr

| product | barrier (kcal/mol) | reaction energy (kcal/mol) | kind |
|---|---|---|---|
| N=C(O)CC#CBr | 47 ± 1 | 12 ± 1 | [1,3] hydrogen shift |
| C=C=CBr.N=C=O | 58 ± 1 | 12 ± 1 | loss of isocyanic acid |
| N/C(O)=C\C#CBr | 61 ± 1 | 17 ± 1 | [1,3] hydrogen shift |
| NC(=O)C1C=C1Br | 72 ± 1 | 14 ± 1 |  |
| NC(=O)/C=C\[C]Br | 73 ± 1 | 36 ± 2 | [1,2] hydrogen shift |
| N.O=C=CC#CBr | 74 ± 1 | 37 ± 1 | loss of ammonia |
| CC#CBr.N=C=O | 86 ± 1 | 15 ± 1 | loss of isocyanic acid |

---

CC1=CCCCC1=C=CS

| product | barrier (kcal/mol) | reaction energy (kcal/mol) | kind |
|---|---|---|---|
| CC12CCCCC1=C2C=S | 43 ± 1 | 24 ± 1 |  |
| CC1=CCCC/C1=C\C=S | 44 ± 1 | -18 ± 1 | [1,3] hydrogen shift |
| CC1=C(/C=C/S)CCC=C1 | 65 ± 1 | -12 ± 1 | [1,5] hydrogen shift |

---

C=CN(CO)SCCO

| product | barrier (kcal/mol) | reaction energy (kcal/mol) | kind |
|---|---|---|---|
| C/C=N/SCCO.C=O | 40 ± 1 | 13 ± 1 | loss of formaldehyde |
| C/C=N/CO.OCC=S | 40 ± 1 | 12 ± 1 |  |
| C/C=N\SCCO.C=O | 50 ± 1 | 13 ± 1 | loss of formaldehyde |
| C=CNSCCO.C=O | 53 ± 1 | 20 ± 1 | loss of formaldehyde |
| OCN1CCOCCS1 | 77 ± 1 | -2 ± 1 |  |
| C=CN(CO)SC.C=O | 87 ± 1 | 22 ± 1 | loss of formaldehyde |

---

CON/C(=C\O)C(N)O

| product | barrier (kcal/mol) | reaction energy (kcal/mol) | kind |
|---|---|---|---|
| CO.N=C(C=O)C(N)O | 23 ± 1 | -27 ± 1 | loss of methanol |
| C=O.N=C(CO)C(N)O | 28 ± 1 | -23 ± 1 | loss of formaldehyde |

---

SC#CCS

| product | barrier (kcal/mol) | reaction energy (kcal/mol) | kind |
|---|---|---|---|
| S=C=CCS | 45 ± 1 | -14 ± 1 |  |
| C=C=C=S.S | 46 ± 1 | 17 ± 1 | loss of hydrogen sulfide |
| S[C]C1CS1 | 53 ± 1 | 24 ± 1 |  |
| C=C=C(S)S | 55 ± 1 | -2 ± 1 | [1,3] shift of a group |
| S/C=C1\CS1 | 62 ± 1 | -9 ± 1 |  |
| S[C]/C=C\S | 64 ± 1 | 21 ± 1 | [1,2] hydrogen shift |

---

NCC1C=C(O)C1=O

| product | barrier (kcal/mol) | reaction energy (kcal/mol) | kind |
|---|---|---|---|
| NC[C@@H]1[C@H]2C(=O)[C@@]12O | 42 ± 1 | 24 ± 1 |  |
| C=N.O=C1C=CC1O | 65 ± 1 | 30 ± 1 |  |
| O=C1[C@@H](O)[C@@H]2NC[C@H]12 | 67 ± 1 | 18 ± 1 |  |
| NCC1CC(=O)C1=O | 75 ± 1 | -6 ± 1 |  |
| NCC(C=O)C=C=O | 79 ± 1 | -5 ± 1 |  |
| NCC1=CC(O)=C1O | 99 ± 1 | 51 ± 1 | [1,5] hydrogen shift |
| C=N.O=C1CC=C1O | 106 ± 1 | 23 ± 1 |  |

---

C[C@@H]1[C@@H](N)[C@@]1(C)Br

| product | barrier (kcal/mol) | reaction energy (kcal/mol) | kind |
|---|---|---|---|
| C/C=C(\C)C=[NH2+].[Br-] | 25 ± 1 | -5 ± 1 | loss of bromide |
| CC1=C(C)C1[NH3+].[Br-] | 66 ± 1 | 21 ± 1 | loss of bromide |
| CC1(C)[C@H](N)[C@@H]1Br | 81 ± 1 | 1 ± 1 |  |

---

CSCC#CCl

| product | barrier (kcal/mol) | reaction energy (kcal/mol) | kind |
|---|---|---|---|
| C=C=CCl.C=S | 42 ± 1 | 21 ± 1 |  |
| C[S+]1C[C-]=C1Cl | 53 ± 1 | 50 ± 1 | ring closure (ring of 4) |
| C=C=C(Cl)SC | 57 ± 1 | -6 ± 1 | [1,3] shift of a group |

---

CC(O)N(C)SC[SiH2]N

| product | barrier (kcal/mol) | reaction energy (kcal/mol) | kind |
|---|---|---|---|
| CC=O.CNSC[SiH2]N | 43 ± 1 | 13 ± 1 | loss of acetaldehyde |
| C.CN(C=O)SC[SiH2]N | 79 ± 1 | -4 ± 1 | loss of methane |

---

C=C(S)N(C)/C=C\Cl

| product | barrier (kcal/mol) | reaction energy (kcal/mol) | kind |
|---|---|---|---|
| C=C([S-])/[N+](C)=C\CCl | 25 ± 1 | 11 ± 1 | [1,5] hydrogen shift |
| C=C([S-])[NH+](C)/C=C\Cl | 33 ± 1 | 18 ± 1 | [1,3] hydrogen shift |
| CC(=S)N(C)/C=C\Cl | 40 ± 1 | -17 ± 1 | [1,3] hydrogen shift |
| C=C([S-])/[N+](C)=C/CCl | 42 ± 1 | 14 ± 1 | [1,5] hydrogen shift |
| C#CS.C/N=C\CCl | 77 ± 1 | 36 ± 1 |  |